Easiest reactions found, calculated (electronic energies, gas phase; products apart; from a machine-learned potential, ±0.8 kcal/mol)

{"reactant": "C=CC(OC)OC(=O)CC(F)F", "reactions_kcal_mol": [{"product": "CO/C=C\\COC(=O)CC(F)F", "reaction_energy": 2, "barrier": 37, "type": "[3,3] sigmatropic shift"}, {"product": "C/C=C/OC(=O)CC(F)F.C=O", "reaction_energy": 13, "barrier": 51, "type": "loss of formaldehyde"}, {"product": "C=C=COC.O=C(O)CC(F)F", "reaction_energy": 30, "barrier": 51}, {"product": "C=C[C@@H]1OC[C@](O)(CC(F)F)O1", "reaction_energy": 4, "barrier": 88}]}

---

{"reactant": "C=CC(OC(C)=O)B(O)O", "reactions_kcal_mol": [{"product": "C=C[C@@H]1O[C@@](C)(O)OB1O", "reaction_energy": 11, "barrier": 46}, {"product": "CC(=O)OC/C=C/B(O)O", "reaction_energy": 0, "barrier": 47, "type": "[3,3] sigmatropic shift"}, {"product": "C=CC(O)B(O)OC(C)=O", "reaction_energy": 7, "barrier": 59}, {"product": "C=C1O[C@@H](C)[C@@H](B(O)O)O1", "reaction_energy": 11, "barrier": 61}, {"product": "CC1(O)CC=C(B(O)O)O1", "reaction_energy": -3, "barrier": 62}, {"product": "CC(=O)OC1CCOB1O", "reaction_energy": -6, "barrier": 80}]}

---

{"reactant": "C=CC(Cl)OC(=O)CB(O)O", "reactions_kcal_mol": [{"product": "C=CC(Cl)OC(=C)OB(O)O", "reaction_energy": 1, "barrier": 34, "type": "[1,3] shift of a group"}, {"product": "O=C(CB(O)O)OC/C=C/Cl", "reaction_energy": -1, "barrier": 44, "type": "[3,3] sigmatropic shift"}, {"product": "O=C(CB(O)O)OC/C=C\\Cl", "reaction_energy": 0, "barrier": 46, "type": "[3,3] sigmatropic shift"}, {"product": "C=C=COC(=O)CB(O)O.Cl", "reaction_energy": 33, "barrier": 62, "type": "loss of hydrogen chloride"}, {"product": "C=CC(Cl)O/C(O)=C/B(O)O", "reaction_energy": 13, "barrier": 66, "type": "[1,3] hydrogen shift"}, {"product": "OB(O)/C=C1\\OCCC(Cl)O1", "reaction_energy": 7, "barrier": 66}, {"product": "C=CC(Cl)O/C(O)=C\\B(O)O", "reaction_energy": 17, "barrier": 71, "type": "[1,3] hydrogen shift"}]}